Computed reactions, easiest found (gas phase, no zero-point energy; products apart; ±0.6 kcal/mol)

# COC(O)CC(F)F

| product | barrier (kcal/mol) | reaction energy (kcal/mol) |
|---|---|---|
| CO.O=CCC(F)F | 47.4 | +17.4 |
| CO/C=C/C(F)F.O | 69.0 | +20.0 |
| COC(O)/C=C\F.F | 71.3 | +25.4 |
| COC(O)/C=C/F.F | 71.8 | +24.1 |
| CO.O/C=C/C(F)F | 72.5 | +24.3 |
| CO[C@@H](O)[C@@H](F)CF | 110.7 | +12.0 |